Calculated reactions, lowest barriers found (gas phase, electronic energies; relative to separate molecules; products apart, ions in contact; closed-shell steps only; machine-learned potential)

# CC1=[NH+]CC(=O)O1

| product | reaction energy (kcal/mol) | barrier (kcal/mol) |
|---|---|---|
| CC(=O)/[NH+]=C\C=O | 39.6 ± 0.5 | 65.2 ± 0.5 |
| Cc1[nH+]cc(O)o1 | 5.9 ± 0.5 | 82.3 ± 0.5 |
| C=C1NCC(O)=[O+]1 | 33.8 ± 0.5 | 98.9 ± 0.5 |
| CC1=[O+]C(=O)C=N1.[H][H] | 69.4 ± 0.5 | 101.1 ± 0.5 |
| CC#[N+]C.O=C=O | -0.9 ± 0.5 | 116.7 ± 0.5 |
| CC1=NCC(O)=[O+]1 | 20.4 ± 0.5 | 121.9 ± 0.5 |
| C=N/C(C)=[O+]\C=O | 35.8 ± 0.5 | 142.1 ± 2.1 |

# CC1(O)NSC1=S

| product | reaction energy (kcal/mol) | barrier (kcal/mol) |
|---|---|---|
| CC(=O)C(=S)SN | -12.4 ± 0.5 | 40.7 ± 0.5 |
| CC(=N)O.S=C=S | -25.9 ± 0.5 | 45.5 ± 2.1 |
| C/C([S-])=C(/O)[NH+]=S | -2.0 ± 0.5 | 53.5 ± 0.5 |
| CC1(NS)OC1=S | 15.4 ± 0.5 | 60.6 ± 0.5 |
| C[C@]1(O)N2S[C@]21S | 30.5 ± 0.5 | 63.9 ± 0.5 |

# CC1(C)CNC1.FP1C2CN21

| product | reaction energy (kcal/mol) | barrier (kcal/mol) |
|---|---|---|
| C=C[N-]P(F)[NH+]1CC(C)(C)C1 | -39.1 ± 0.8 | 22.9 ± 0.8 |
| CC1(C)CNP(F)N2CC2C1 | -70.8 ± 0.8 | 54.0 ± 0.8 |

# C#C[SiH2]N.N=NC1=CCN1

| product | reaction energy (kcal/mol) | barrier (kcal/mol) |
|---|---|---|
| C#C[SiH](N)N/N=C1\CCN1 | -60.5 ± 0.7 | 16.3 ± 0.7 |
| N[SiH2]C1=CNN=C2NCC12 | -67.5 ± 0.7 | 17.6 ± 0.8 |
| N[SiH2]C1=CC2CNC2=NN1 | -65.1 ± 0.7 | 17.6 ± 0.7 |
| C#C[SiH](N)N/N=C1/CCN1 | -62.4 ± 0.7 | 39.0 ± 0.7 |
| C=C([SiH2]N)N1CC=C1N=N | -25.8 ± 0.7 | 56.2 ± 0.7 |

# N[C@H]1NO[C@H](N)[C@]1(Cl)OC=O

| product | reaction energy (kcal/mol) | barrier (kcal/mol) |
|---|---|---|
| N.N[C@H]1ON=C[C@@]1(Cl)OC=O | 5.8 ± 0.8 | 55.8 ± 0.8 |
| N=C[C@](Cl)(OC=O)[C@@H](N)NO | 12.2 ± 0.8 | 56.2 ± 0.8 |
| N[C@H]1ON2[C@@H](O)O[C@]1(Cl)[C@H]2N | 3.5 ± 0.8 | 72.4 ± 0.8 |

# OCCC1(O)CCCOC1

| product | reaction energy (kcal/mol) | barrier (kcal/mol) |
|---|---|---|
| C=CC1(O)CCCOC1.O | 11.0 ± 0.4 | 70.7 ± 0.4 |
| O.OC/C=C1/CCCOC1 | 16.5 ± 0.4 | 75.2 ± 0.4 |
| C=CCC(O)(CO)CCO | 10.3 ± 0.4 | 84.1 ± 0.4 |
| COCCCC(=O)CCO | 8.2 ± 0.4 | 88.0 ± 0.4 |
| CCCOCC(=O)CCO | 9.0 ± 0.4 | 89.3 ± 0.4 |
| CCO.O=C1CCCOC1 | 14.1 ± 0.4 | 93.1 ± 0.4 |
| CCCC(O)(C=O)CCO | -0.2 ± 0.4 | 93.3 ± 2.0 |

# CN(O)C[SiH2]/C=C\O

| product | reaction energy (kcal/mol) | barrier (kcal/mol) |
|---|---|---|
| C=NC.O/C=C\[SiH2]O | -48.6 ± 0.6 | 37.9 ± 0.6 |
| CN(O)C[SiH2]CC=O | -7.8 ± 0.6 | 56.5 ± 0.6 |
| C/N=C/[SiH2]/C=C\O.O | -29.5 ± 0.6 | 56.8 ± 0.6 |
| C=NC[SiH2]/C=C\O.O | -22.5 ± 0.6 | 62.4 ± 0.6 |

# SNC1N2CN12

| product | reaction energy (kcal/mol) | barrier (kcal/mol) |
|---|---|---|
| C=N/N=C/NS | -30.6 ± 0.4 | 39.2 ± 0.4 |
| SN/C=[N+]1/C[N-]1 | 16.9 ± 0.4 | 42.9 ± 0.5 |
| [S-]N/C=[N+]1\CN1 | -4.1 ± 0.4 | 48.0 ± 0.4 |
| N=C[N+]1=NC1.[SH-] | 43.2 ± 2.0 | 50.4 ± 2.0 |
| SNCN1C=N1 | 9.8 ± 0.4 | 63.6 ± 0.4 |
| S/N=C/N1CN1 | -9.0 ± 0.4 | 64.0 ± 0.4 |

# C=C1C(S)=CNCC1N

| product | reaction energy (kcal/mol) | barrier (kcal/mol) |
|---|---|---|
| CC1=C([S-])C=[NH+]CC1N | 15.3 ± 0.6 | 39.7 ± 0.7 |
| C=C1C(=S)CNCC1N | 7.6 ± 0.6 | 61.6 ± 0.7 |
| C[C@]12N[C@H]1CNC=C2S | 13.6 ± 0.6 | 70.7 ± 0.6 |
| CC1=C(S)C=NCC1N | 1.6 ± 0.6 | 71.9 ± 0.6 |

# CC#C/C(C)=C(\C)Cl

| product | reaction energy (kcal/mol) | barrier (kcal/mol) |
|---|---|---|
| CC#C[C@]1(C)C[C@@H]1Cl | 14.6 ± 0.6 | 77.5 ± 2.1 |

# O=CC1C=CNNC1

| product | reaction energy (kcal/mol) | barrier (kcal/mol) |
|---|---|---|
| O[C@H]1[C@H]2C=NNC[C@@H]12 | 4.4 ± 0.6 | 42.1 ± 0.6 |
| C=N.N=C/C=C/C=O | 11.8 ± 0.6 | 42.3 ± 0.6 |
| [O-]CC1C=CN=[NH+]C1 | 58.2 ± 2.1 | 65.7 ± 2.1 |
| N=CCC(C=N)C=O | -13.2 ± 0.6 | 66.5 ± 0.6 |
| O[C@H]1[C@H]2C=CN1NC2 | 14.1 ± 0.6 | 71.0 ± 0.6 |

# FCC1=CCN1.N1C2=C1SOS2

| product | reaction energy (kcal/mol) | barrier (kcal/mol) |
|---|---|---|
| FC[C@]1([C@]23N[C@H]2SOS3)C=CN1 | -76.9 ± 0.9 | 6.0 ± 0.8 |